Lowest calculated barriers found (gas phase, no zero-point energy; relative to separate molecules; products apart, ions in contact; closed-shell steps only)

CC([O-])(C#N)CC=O
1. CC(=O)CC=O.[C-]#N; activation energy 8.2 ± 0.6 kcal/mol   ΔE -3.9 ± 0.6 kcal/mol

* * *

C=CC([SiH3])(Cl)SSCC
1. C=CC([SiH2]Cl)SSCC; activation energy 28.3 ± 0.7 kcal/mol   ΔE -39.2 ± 0.6 kcal/mol
2. C=CC(=[SiH2])SSCC.Cl; activation energy 49.9 ± 0.6 kcal/mol   ΔE 27.8 ± 0.6 kcal/mol

* * *

CC[C@H](Cl)[C@H](N)Cl
1. CCC(Cl)C=N.Cl; activation energy 35.2 ± 0.5 kcal/mol   ΔE 18.8 ± 0.5 kcal/mol
2. C/C=C/C(N)Cl.Cl; activation energy 59.3 ± 0.5 kcal/mol   ΔE 19.0 ± 0.5 kcal/mol
3. CC/C=C(\N)Cl.Cl; activation energy 68.8 ± 0.5 kcal/mol   ΔE 20.6 ± 0.5 kcal/mol
4. CC/C(Cl)=C/N.Cl; activation energy 71.9 ± 0.5 kcal/mol   ΔE 17.0 ± 0.5 kcal/mol
5. C/C=C\C(N)Cl.Cl; activation energy 72.7 ± 0.5 kcal/mol   ΔE 22.7 ± 0.5 kcal/mol
6. CC[C-](Cl)C([NH3+])Cl; activation energy 79.9 ± 0.5 kcal/mol   ΔE 79.0 ± 0.5 kcal/mol
7. CCCCl.N=CCl; activation energy 108.9 ± 0.5 kcal/mol   ΔE 22.8 ± 0.5 kcal/mol

* * *

BSCOC(O)C(C)(C)CC
1. BSCO.CCC(C)(C)C=O; activation energy 46.3 ± 0.8 kcal/mol   ΔE 11.8 ± 0.8 kcal/mol
2. BSCOC=O.CCC(C)C; activation energy 84.2 ± 0.8 kcal/mol   ΔE 3.3 ± 0.8 kcal/mol
3. BSC=O.CCC(C)(C)CO; activation energy 86.2 ± 0.8 kcal/mol   ΔE 9.9 ± 0.8 kcal/mol

* * *

O=C(CO)C1CCCN1
1. O[C@]1([C@H]2CCCN2)CO1; activation energy 56.4 ± 0.6 kcal/mol   ΔE 19.9 ± 0.6 kcal/mol
2. O=C(CO)C1C[CH-]C[NH2+]1; activation energy 81.5 ± 0.7 kcal/mol   ΔE 73.2 ± 0.6 kcal/mol
3. C=NC(CC)C(=O)CO; activation energy 106.0 ± 0.6 kcal/mol   ΔE 14.1 ± 0.6 kcal/mol
4. C=O.O=CC1CCCN1; activation energy 106.7 ± 0.7 kcal/mol   ΔE 26.0 ± 0.6 kcal/mol

* * *

BrC1CCNO1.C=N/C(N)=C/C
1. C[C@H](/C(N)=N/CBr)[C@H]1CCNO1; activation energy 30.4 ± 0.9 kcal/mol   ΔE -32.7 ± 0.8 kcal/mol
2. C/N=C(/N)[C@H](C)[C@H]1CNO[C@@H]1Br; activation energy 48.5 ± 0.9 kcal/mol   ΔE -27.5 ± 0.9 kcal/mol
3. CC(NCCC=O)/C(N)=N\CBr; activation energy 53.1 ± 2.2 kcal/mol   ΔE -54.6 ± 0.8 kcal/mol